Isomers, calculated energies in eV (electronic energies, gas phase; best shapes found; ±0.02 eV)

C/C=C1/N=CNB1N < C/C=C1/NC=NB1N < NB1NC=NC12CC2 < CCC1=NC=NB1N < [C-]#[N+]B(N)C(=N)CC < CC/C=N/C=N\B=N
0.00, 0.34, 0.41, 0.85, 0.90, 1.90

---

C=PCN(C(C)=O)C(C)CC < CC[C@@H](C)N1CP[C@@H]2O[C@@]21C < C=C1OCPCN1C(C)CC < C=PCN(C(=C)O)C(C)CC
0.00, 0.68, 0.83, 1.18

---

CCC(=O)SC(C)C < CCC(=O)CC(C)S < CC[C@@]1(O)C[C@H](C)S1
0.00, 0.32, 0.58

---

C=C(NC)C(C)(C)N < C/N=C(/C)C(C)(C)N < CNC1(C)NC1(C)C
0.00, 0.22, 0.61